Calculated reactions, lowest barriers found (gas phase, electronic energies; products apart; machine-learned potential)

reaction, reaction energy, barrier (kcal/mol)
CB1C[C@H](C)C(F)=C2N[C@@H]12 >> CB1C[C@H](C)[C@@]2(F)C(=N)[C@@H]12  -26 ± 1  16 ± 2
CB1C[C@H](C)C(F)=C2N[C@@H]12 >> CB1C[C@H](C)[C@H](F)C2=N[C@@H]12  -15 ± 1  75 ± 2
CSC(CF)N=C=C=C=C=O >> C=S.O=C=C=C=C/N=C/CF  13 ± 2  36 ± 2